Calculated relative energies of isomers, kJ/mol (gas phase, electronic energies; best shapes found; from a machine-learned potential, ±3 kJ/mol)

| isomer | energy |
|---|---|
| C[C@H]1COC(=O)[C@@H]1CF | 0 |
| C=CCOC(=O)CCF | 80 |
| OC1(CCF)CC=CO1 | 91 |
| CC1CO/C(=C/CF)O1 | 123 |
| CC1CO/C(=C\CF)O1 | 123 |
| FCC=C1OCCCO1 | 149 |
| C=CCO/C(O)=C/CF | 182 |
| C=CCO/C(O)=C\CF | 194 |